Calculated reaction energies (gas phase, no zero-point energy; reactants and products apart; closed-shell steps only; ±0.6 kcal/mol)

Reactant: C1=NCP1.CON1CC1N
Product: C=NCPNC1CN1OC
Reaction energy: -27 kcal/mol


Reactant: C[C@]1(F)CO[C@H]1C=O
Product: C=C(F)CO/C=C/O
Reaction energy: +13 kcal/mol

Reactant: C[C@]1(F)CO[C@H]1C=O
Product: CC1(F)CO/C1=C/O
Reaction energy: +9 kcal/mol

Reactant: C[C@]1(F)CO[C@H]1C=O
Product: CC1=COC1C=O.F
Reaction energy: +17 kcal/mol

Reactant: C[C@]1(F)CO[C@H]1C=O
Product: CC(F)(C=C=O)CO
Reaction energy: -14 kcal/mol


Reactant: CC(=O)NC(O)=C=N
Product: CC(=N)O.N=C=C=O
Reaction energy: +36 kcal/mol

Reactant: CC(=O)NC(O)=C=N
Product: C/C(O)=N\C(O)=C=N
Reaction energy: +12 kcal/mol

Reactant: CC(=O)NC(O)=C=N
Product: C/C([O-])=N/C([OH2+])=C=N
Reaction energy: +63 kcal/mol

Reactant: CC(=O)NC(O)=C=N
Product: C=C=O.N=CC(=N)O
Reaction energy: +7 kcal/mol

Reactant: CC(=O)NC(O)=C=N
Product: C=C(O)NC(O)=C=N
Reaction energy: +26 kcal/mol

Reactant: CC(=O)NC(O)=C=N
Product: C.N=C=C(O)N=C=O
Reaction energy: +19 kcal/mol